Calculated reaction energies (gas phase, no zero-point energy; products apart, ions in contact; ±2 kJ/mol)

C=N/C(=C/[NH:1]C)[CH:2](O)[F:3]>>C=NC(/C=[N:1]/C)=[CH:2]/O.[FH:3]
broken N1–H4, C2–F3; formed F3–H4
ΔE = 22 kJ/mol

* * *

CCN[CH:1](OC)[Br:2]>>CC/[NH+]=[CH:1]/OC.[Br-:2]
broken C1–Br2
ΔE = 30 kJ/mol

CCN[CH:1]([Br:2])[O:3][CH3:4]>>CCN[CH:1]=[O:3].[Br:2][CH3:4]
broken C1–Br2, O3–C4; formed Br2–C4
ΔE = -28 kJ/mol

CC[NH:1][CH:2]([Br:3])[O:4][CH3:5]>>CC[N:1]([CH:2]=[O:4])[CH3:5].[BrH:3]
broken N1–H6, C2–Br3, O4–C5; formed N1–C5, Br3–H6
ΔE = -24 kJ/mol

COC(Br)[NH:3][CH2:2][CH3:1]>>COC(Br)[NH2:3].[CH2:1]=[CH2:2]
broken C1–H4, C2–N3; formed N3–H4
ΔE = 92 kJ/mol

* * *

C[SiH2]/[CH:1]=C/[CH2:2][CH2:3][SH:4]>>C[SiH2][CH2:1]C=[CH2:2].[CH2:3]=[S:4]
broken C2–C3, S4–H5; formed C1–H5
ΔE = 117 kJ/mol

C[SiH2]/[CH:1]=[CH:2]/CC[SH:3]>>C[SiH2][CH2:1][CH:2]1CC[S:3]1
broken S3–H4; formed C1–H4, C2–S3
ΔE = -7 kJ/mol

C[SiH2]/C=C/[CH2:1][CH2:2][SH:3]>>C[SiH2]/C=C/[CH:1]=[CH2:2].[SH2:3]
broken C1–H4, C2–S3; formed S3–H4
ΔE = 72 kJ/mol

SC[CH2:3]/C=C/[SiH2:2][CH3:1]>>SC/[CH:3]=C/C=[SiH2:2].[CH4:1]
broken C1–Si2, C3–H4; formed C1–H4
ΔE = 189 kJ/mol